Computed reactions and their energies (gas phase, no zero-point energy; products apart; closed-shell steps only; from a machine-learned potential, ±2 kJ/mol)

reaction, reaction energy (kJ/mol)
NC1CCC(=O)C1=S -> N=CCCC(O)=C=S | +127
NC1CCC(=O)C1=S -> N=CCCC([O-])=C=[SH+] | +232
NC1CCC(=O)C1=S -> NC1CC=C(O)C1=S | -17
NC1CCC(=O)C1=S -> O[C@]12CC[C@H](N1)C2=S | +92
NC1CCC(=O)C1=S -> C=CC(N)C(=S)C=O | +91
NC1CCC(=O)C1=S -> O=C1CCCNC1=S | -45
NC1CCC(=O)C1=S -> CCC(=O)C(=S)C=N | +50
CC1C2=C1N2 -> CC=C=C=N | -355
C#CC(=C(CC)CC)C(N)N -> C#CC(C=N)=C(CC)CC.N | +43
C#CC(=C(CC)CC)C(N)N -> C=C=C(C(N)N)C1(CC)CC1 | +36
O=N[C@H]1C[C@@H](NS)C1=O -> O=CC(C/C=[NH+]/[S-])N=O | +10